Partners for C=C: lowest calculated barriers found (gas phase, no zero-point energy; relative to separate molecules; closed-shell steps only; machine-learned potential, ±1.3 kJ/mol)

| partner | products | barrier (kJ/mol) | reaction energy (kJ/mol) |
|---|---|---|---|
| hydroxyborane | CCBO | 55 | -150 |
| hydrazoic acid | C1CNN=N1 | 85 | -105 |
| 2-methoxybutadiene | COC1=CCCCC1 | 106 | -188 |
| dimethylamine | CCN(C)C | 190 | -95 |
| silane | CC[SiH3] | 214 | -136 |
| water | CCO | 238 | -59 |